Ring closure (ring of 5), calculated barrier and reaction energy (gas phase, no zero-point energy; machine-learned potential)

(barrier, reaction energy; kJ/mol)
- S=C=C(N=S)C1=CC1 → [S+]#CC1=C2CC2S[N-]1: 75 ± 9, 23 ± 9
- [N-]=[N+]=NC(=O)C1CCCO1 → C1COC(c2nnno2)C1: 76 ± 3, 57 ± 3
- [N-]=[N+]=NC(=O)[C@H]1C[C@@H](C=O)CO1 → O=C[C@H]1CO[C@@H](c2nnno2)C1: 79 ± 4, 60 ± 4
- CS(=O)(=O)[C@H]1CO[C@@H](C(=O)N=[N+]=[N-])C1 → CS(=O)(=O)[C@H]1CO[C@@H](c2nnno2)C1: 80 ± 4, 63 ± 4
- C=C=C(C)O/C(F)=C\C → C=C1[C-](C)[O+]=C(F)C1C: 139 ± 3, 32 ± 9
- CNC1C(=O)CC=C(Br)C1=O → C[NH+]1C2CC(=O)C1C([O-])=C2Br: 163 ± 3, 136 ± 3